Lowest calculated barriers found (electronic energies, gas phase; products apart; ±0.9 kcal/mol)

# CS(=O)CC(=O)OC(=O)CO

| product | barrier (kcal/mol) | reaction energy (kcal/mol) | kind |
|---|---|---|---|
| CS(=O)C=C=O.O=C(O)CO | 36.9 | 23.5 |  |
| CS(=O)CC(=O)OCC(=O)O | 41.2 | -13.1 |  |
| C[S+](O)/C=C(\[O-])OC(=O)CO | 42.0 | 11.9 | [1,3] hydrogen shift |
| C=C(O)OC(=O)CO.C=S=O | 46.5 | 30.6 |  |
| C[S+](O)/C=C(/[O-])OC(=O)CO | 46.7 | 15.4 | [1,3] hydrogen shift |
| [CH2-][S+](C)OC(=O)OC(=O)CO | 50.5 | 14.4 | [1,3] shift of a group |
| [CH2-][S+](O)CC(=O)OC(=O)CO | 53.2 | 29.9 | [1,3] hydrogen shift |
| CS(=O)/C=C(\O)OC(=O)CO | 67.5 | 9.8 | [1,3] hydrogen shift |

# C=CCCC(=O)OC(=O)CB(O)O

| product | barrier (kcal/mol) | reaction energy (kcal/mol) | kind |
|---|---|---|---|
| C=CCCC(=O)O.O=C=CB(O)O | 34.2 | 13.8 |  |
| C=CCOC(=C)OC(=O)CB(O)O | 55.9 | 27.3 | [3,3] sigmatropic shift |
| C=CCCC(=O)O/C(O)=C/B(O)O | 68.6 | 8.7 | [1,3] hydrogen shift |
| C=CC/C=C(/O)OC(=O)CB(O)O | 76.3 | 16.1 | [1,3] hydrogen shift |
| O=C(CB(O)O)OC1CC=CCO1 | 82.2 | 2.2 |  |

# O=C(CCCl)OC(=O)CCc1ccccc1

| product | barrier (kcal/mol) | reaction energy (kcal/mol) | kind |
|---|---|---|---|
| O=C(O)CCc1ccccc1.O=C=CCCl | 40.2 | 27.6 |  |

# O=C(C[SiH3])OC(=O)Cc1ccc(F)cc1

| product | barrier (kcal/mol) | reaction energy (kcal/mol) | kind |
|---|---|---|---|
| O=C(O)C[SiH3].O=C=Cc1ccc(F)cc1 | 38.7 | 23.9 |  |

# C#CCC(=O)OC(=O)COC(F)(F)F

| product | barrier (kcal/mol) | reaction energy (kcal/mol) | kind |
|---|---|---|---|
| C#CCC(=O)O.O=C=COC(F)(F)F | 43.9 | 37.3 |  |
| O=C1C=C=COC(COC(F)(F)F)O1 | 69.2 | 22.2 |  |
| C#C/C=C(/O)OC(=O)COC(F)(F)F | 70.4 | 13.5 | [1,3] hydrogen shift |
| O=C(COC(F)(F)F)Oc1ccco1 | 74.3 | -18.9 |  |
| O=C(COC(F)(F)F)OC1C=C=CO1 | 82.7 | 53.2 |  |

# COCCC(=O)OC(=O)CN

| product | barrier (kcal/mol) | reaction energy (kcal/mol) | kind |
|---|---|---|---|
| COCC=C=O.NCC(=O)O | 39.9 | 25.7 |  |
| COCCC(=O)O.NC=C=O | 43.3 | 30.4 |  |
| C=CC(=O)OC(=O)CN.CO | 58.3 | 17.9 | loss of methanol |

# CC(=O)NCC(=O)OC(=O)Cc1ccncc1

| product | barrier (kcal/mol) | reaction energy (kcal/mol) | kind |
|---|---|---|---|
| CC1=NCC(O)(OC(=O)Cc2ccncc2)O1 | 50.5 | 6.1 |  |